Calculated start, saddle point and product (electronic energies, gas phase; from a machine-learned potential, ±3 kJ/mol)

O=C1C(Cl)=C=CCC1F → C#CC(Cl)=C=O.C=CF (retro-[4+2] cycloaddition)

Start (Å)
O 2.43 0.59 -0.34
C 1.24 0.42 -0.33
C 0.37 0.44 -1.56
Cl 1.14 0.19 -3.07
C -0.93 0.40 -1.30
C -1.59 0.13 -0.19
C -0.81 -0.81 0.72
C 0.51 -0.06 0.96
F 0.23 1.07 1.72
H -2.41 0.72 0.19
H -0.61 -1.76 0.24
H -1.30 -0.98 1.67
H 1.23 -0.66 1.51

Saddle point (Å), 238 kJ/mol above the start
O 1.97 1.75 0.05
C 1.25 1.06 -0.54
C 0.43 0.66 -1.58
Cl 1.20 -0.21 -2.87
C -0.90 0.62 -1.31
C -1.69 0.26 -0.39
C -0.72 -0.94 0.89
C 0.60 -0.57 1.09
F 0.88 0.28 2.10
H -2.68 0.45 -0.01
H -0.88 -1.85 0.34
H -1.40 -0.72 1.70
H 1.46 -1.11 0.75

Product (Å), +110 kJ/mol from the start
O 1.79 1.65 -0.33
C 0.97 1.19 -0.99
C 0.04 0.65 -1.76
Cl 0.58 -0.09 -3.24
C -1.32 0.64 -1.39
C -2.50 0.60 -1.10
C -0.06 -1.07 1.39
C 1.17 -0.85 1.83
F 1.42 0.01 2.82
H -3.53 0.59 -0.85
H -0.21 -1.77 0.58
H -0.91 -0.55 1.81
H 2.07 -1.32 1.46

Bond lengths, start to saddle to product (Å; atoms in order): C2-C8 1.56, 2.40, 3.48; C6-C7 1.52, 2.01, 3.86


COC(=O)OCS(C)=O → COC(=O)O[CH-][S+](C)O ([1,3] hydrogen shift)

Start (Å)
C -3.20 -0.12 1.03
O -1.92 -0.70 0.72
C -1.25 -0.04 -0.20
O -1.59 0.96 -0.77
O -0.09 -0.71 -0.41
C 0.80 -0.09 -1.32
S 1.93 1.04 -0.45
C 2.76 -0.24 0.50
O 2.89 1.48 -1.50
H -3.62 -0.75 1.80
H -3.08 0.90 1.38
H -3.83 -0.13 0.14
H 1.39 -0.87 -1.79
H 0.27 0.51 -2.06
H 3.50 0.25 1.12
H 2.02 -0.75 1.12
H 3.24 -0.93 -0.20

Saddle point (Å), 207 kJ/mol above the start
C -3.14 -0.99 0.74
O -1.73 -1.12 0.49
C -1.23 -0.16 -0.28
O -1.83 0.77 -0.73
O 0.07 -0.45 -0.48
C 0.80 0.43 -1.30
S 2.08 1.41 -0.43
C 2.50 0.24 0.85
O 3.04 1.06 -1.64
H -3.38 -1.78 1.43
H -3.36 -0.02 1.16
H -3.69 -1.11 -0.19
H 2.21 0.33 -2.00
H 0.13 1.14 -1.79
H 3.50 0.48 1.19
H 1.78 0.35 1.66
H 2.46 -0.77 0.43

Product (Å), +129 kJ/mol from the start
C -3.06 -1.66 0.05
O -1.70 -1.26 0.31
C -1.38 -0.08 -0.22
O -2.10 0.62 -0.87
O -0.11 0.17 0.12
C 0.42 1.38 -0.37
S 2.02 1.54 -0.49
C 2.61 0.67 0.97
O 2.99 0.58 -1.59
H -3.16 -2.63 0.52
H -3.75 -0.94 0.50
H -3.23 -1.72 -1.02
H 2.74 -0.34 -1.50
H -0.21 1.95 -1.03
H 3.69 0.68 0.93
H 2.24 1.19 1.84
H 2.23 -0.35 0.95

Changing bonds at start, saddle and product (Å; atoms numbered as listed): C6-H13 1.09, 1.57, 3.10; O9-H13 2.80, 1.15, 0.96